Calculated reaction path (electronic energies, gas phase; ±0.5 kcal/mol)

O=C1O[SiH2]CC1Cl → C=CC(=O)O[SiH2]Cl

12
reactant, positions in Å
O -1.089 -2.367 0.607
C -0.572 -1.380 0.183
O 0.403 -1.393 -0.761
Si 1.127 0.096 -1.031
C 0.317 0.935 0.435
C -0.913 0.050 0.621
Cl -2.224 0.599 -0.471
H 2.584 -0.059 -0.929
H 0.754 0.616 -2.353
H 0.048 1.981 0.325
H 0.961 0.834 1.312
H -1.325 0.036 1.623

12
transition state, 51.3 kcal/mol above the reactant
O -0.997 -2.348 0.882
C -0.517 -1.377 0.379
O 0.359 -1.372 -0.641
Si 0.667 0.195 -1.209
C 0.407 0.823 0.788
C -0.762 0.043 0.838
Cl -1.629 0.807 -1.176
H 2.113 0.510 -1.112
H 0.477 0.205 -2.666
H 0.344 1.867 1.060
H 1.311 0.310 1.103
H -1.699 0.284 1.316

12
product, -20.3 kcal/mol relative to the reactant
O -1.407 -1.187 -0.246
C -0.549 -0.473 0.208
O 0.332 0.178 -0.588
Si 0.251 -0.030 -2.237
C 0.598 0.560 2.135
C -0.359 -0.232 1.649
Cl -1.395 0.882 -2.998
H 1.437 0.669 -2.728
H 0.234 -1.447 -2.594
H 0.708 0.710 3.199
H 1.282 1.069 1.474
H -1.059 -0.752 2.285

Changing bonds at start, saddle and product (Å; atoms numbered as listed): Si4–C5 1.87, 2.11, 4.42; C6–Cl7 1.79, 2.32, 4.89; Si4–Cl7 3.44, 2.38, 2.03